Computed activation energies (electronic energies, gas phase; from a machine-learned potential, ±0.5 kcal/mol)

# CC(C)=NC1CO1

| product | barrier (kcal/mol) | kind |
|---|---|---|
| CC1(C)N=CCO1 | 36.1 | [1,3] shift of a group |
| C=C(C)/N=C\CO | 39.8 |  |
| CC(C)/N=C\C=O | 40.8 |  |
| CC(C)=NCC=O | 49.0 |  |
| C=C(C)/N=C/OC | 62.6 |  |